Calculated relative energies of isomers, kcal/mol (gas phase, electronic energies; best shapes found; ±0.7 kcal/mol)

| isomer | energy |
|---|---|
| C=C(C#CC(C)=O)N=C=O | 0.0 |
| C=C=C=C(OC#N)C(C)=O | 37.2 |
| C=C=C=C(OC#N)C(=C)O | 45.5 |
| CC(=O)C12C#CCN=C1O2 | 95.0 |